N/C=C\C=O with 6 partners: lowest computed barriers found (gas phase, no zero-point energy; relative to separate molecules; from a machine-learned potential, ±0.6 kcal/mol)

| partner | products | barrier (kcal/mol) | reaction energy (kcal/mol) |
|---|---|---|---|
| ethanol | CCOC(N)/C=C\O | 25.9 | -0.5 |
| isoprene | CC1=CC[C@@H](C=O)[C@@H](N)C1 | 29.0 | -29.1 |
| vinyl alcohol | NC(CC=O)CC=O | 29.6 | -17.1 |
| silane | NC/C=C\O[SiH3] | 32.6 | -25.7 |
| pyrrole | N/C=C\[C@@H](O)[C@@H]1C=CN=C1 | 41.1 | 13.6 |
| phosphine | NC(P)CC=O | 47.2 | -7.7 |